Lowest calculated barriers found (gas phase, electronic energies; products apart; from a machine-learned potential)

reaction, reaction energy, barrier (eV)
C=C1NC1(N)OC>>C=C([NH-])C(=[NH2+])OC  0.02 ± 0.02  0.45 ± 0.02
C=C1NC1(N)OC>>C=[C-]/[NH+]=C(\N)OC  0.56 ± 0.02  1.71 ± 0.02
C=C1NC1(N)OC>>C=C1N=C1N.CO  0.66 ± 0.02  2.40 ± 0.02
C=C1NC1(N)OC>>C=C1NC1=N.CO  1.04 ± 0.02  2.78 ± 0.02
CN(CN)C1BC1>>C[N+]1(CN)[BH-]2CC21  -0.53 ± 0.02  0.38 ± 0.02
CN(CN)C1BC1>>B/C=C/N(C)CN  -1.34 ± 0.02  1.52 ± 0.02
CN(CN)C1BC1>>NCN1CBCC1  -1.60 ± 0.02  1.83 ± 0.02
C=CCC(O)[Si](C)(C)C>>C=CC.C[Si](C)(C)C=O  0.82 ± 0.03  1.98 ± 0.03
C=CCC(O)[Si](C)(C)C>>C=C/C=C/[Si](C)(C)C.O  0.19 ± 0.03  2.76 ± 0.03
C=CCC(O)[Si](C)(C)C>>C[C@@H]1C[C@@H]([Si](C)(C)C)O1  0.28 ± 0.03  2.97 ± 0.03
C=CCC(O)[Si](C)(C)C>>C[Si](C)(C)C1CCCO1  -0.37 ± 0.03  3.25 ± 0.03
C=CCC(O)[Si](C)(C)C>>C[Si]1(C)CCCCC1O  -0.68 ± 0.03  4.37 ± 0.03
CC12CC(=S)PN(N1)S2>>CC1([S-])CC(=S)[PH]#[N+]N1  0.19 ± 0.03  1.10 ± 0.09
CC12CC(=S)PN(N1)S2>>CC1=[NH+]N=[PH]([S-])C(=S)C1  -1.27 ± 0.03  1.15 ± 0.09
CC12CC(=S)PN(N1)S2>>CC1=[NH+]N([S-])PC(=S)C1  0.34 ± 0.03  1.20 ± 0.03
CC12CC(=S)PN(N1)S2>>CC1(CC(=P)S)N=NS1  0.27 ± 0.03  1.41 ± 0.03
CC12CC(=S)PN(N1)S2>>C=C(S)PN1N=C(C)S1  0.01 ± 0.03  1.42 ± 0.03
CC12CC(=S)PN(N1)S2>>CC12CC(S)=PN(N1)S2  0.13 ± 0.03  1.91 ± 0.03